Substituent effects on [R]C1CCN=N1 (retro-[3+2] cycloaddition), computed (gas phase, electronic energies; products apart; closed-shell steps only; lowest routes found; ±0.6 kcal/mol)

R = difluoromethyl: FC(F)C1CCN=N1 → C=C.N#[N+][CH-]C(F)F

| R | barrier (kcal/mol) | reaction energy (kcal/mol) |
|---|---|---|
| methylthio | 51.1 | +45.0 |
| 2-hydroxyethyl | 55.2 | +41.8 |
| 4-chlorophenyl | 48.8 | +34.7 |
| vinyl | 49.2 | +34.1 |
| difluoromethyl | 55.0 | +41.4 |